Calculated reactions and barriers (gas phase, no zero-point energy; closed-shell steps only)

reactant: C=Cc1c[cH:1]c(S(=O)[CH3:2])s1
product: C=CC1=C[CH2:1]C(=S(=O)=[CH2:2])S1
bonds: broken C2-H3; formed C1-H3
barrier: 81.3 ± 0.7 kcal/mol
reaction energy: 67.2 ± 0.7 kcal/mol

reactant: C=C[c:3]1sc([S:4](C)=[O:5])[cH:2][cH:1]1
product: C=C[C:3]1([CH:1]=[O:5])SC([S:4]C)=[CH:2]1
bonds: broken C1-C2, S4-O5; formed C1-O5, C2-C3
barrier: 102.8 ± 2.1 kcal/mol
reaction energy: 14.8 ± 0.7 kcal/mol

reactant: C=Cc1[cH:1]c[c:2](S(C)=[O:4])[s:3]1
product: C=CC([CH:1]1C=[C-:2][S+](C)[O:4]1)=[S:3]
bonds: broken C2-S3; formed C1-O4
barrier: 107.6 ± 2.1 kcal/mol
reaction energy: 67.7 ± 0.7 kcal/mol